Addition, calculated (gas phase, no zero-point energy; relative to separate molecules; closed-shell steps only; from a machine-learned potential)

barrier, reaction energy in kJ/mol
C#CF.Nc1ccccc1 | N=C1C=CC=CC1/C=C/F | 182 ± 3 | -107 ± 3
C#CCC.c1c[nH]cn1 | CC=C=CC1NC=CN1 | 193 ± 3 | 42 ± 3
C#CN.C=[O+][O-] | N=C=CCOO | -13 ± 2 | -273 ± 2
C#CCN.CC(=O)O | CC(O)(O)C=C=CN | 174 ± 2 | -9 ± 2
C#CC(C)C.CBC | CB(C)/C=C/C(C)C | 24 ± 2 | -206 ± 2
C#C.CO | C=CCO | 259 ± 1 | -167 ± 1
C=NC(=O)NBr.N=C1CNSC1 | C/N=C(/NBr)OC1NSCC1=N | 281 ± 4 | -4 ± 4
C#CC1CC1.c1ccncc1 | C(#CC1CC1)C1C=CCN=C1 | 221 ± 4 | 38 ± 3
BO.C#CC#N | N#C/C=C\BO | 185 ± 2 | -219 ± 2
C#CC1CC1.C=CC=C | C=CC(C)C=C=C1CC1 | 161 ± 2 | -56 ± 2
C#C[N+](=O)[O-].[SiH4] | C=C=[N+]([O-])O[SiH3] | 103 ± 2 | -185 ± 2
C#CBr.CN(C)C | C=C(Br)CN(C)C | 207 ± 2 | -195 ± 2
C#C.C1=CCC=C1 | C=CC1C=CC=C1 | 147 ± 1 | -159 ± 1
C#CCl.CN | C=C(Cl)CN | 223 ± 8 | -204 ± 1
C#CCC(=O)O.CS | C=C(CC(=O)O)SC | 220 ± 9 | -163 ± 2
BO.C#CC#CC | C=C=C=C(C)BO | 184 ± 2 | -163 ± 2
C#CN(C)C.CNC | CN(C)/[C-]=C/[NH+](C)C | 119 ± 2 | 60 ± 2
C#Cc1ccncc1.CS | C#CC1=CCN=CC1CS | 293 ± 3 | 37 ± 3
C#CCO.C=COC | COC(C)C=C=CO | 151 ± 1 | -113 ± 1
C#CC(=C)C.Cl | C=C(C)/C=C/Cl | 191 ± 2 | -132 ± 2
C#CON=C=N.CC1=NN(C)C1 | CC1=CN(C)N1/C=C/ON=C=N | 176 ± 4 | -158 ± 4
C#CCCl.[N-]=[N+]=N | [N-]=[N+]=N/C=C/CCl | 109 ± 2 | -151 ± 2
CB(N)O.CN(N)C=C=S | CB(N)O/C(S)=C\N(C)N | 123 ± 3 | -70 ± 3
C#CCC=C.F | C#CCC(C)F | 190 ± 2 | -74 ± 2
C=C(C=O)SC.SCSC1=CC1 | C=C(SC)C(O)SCSC1=CC1 | 152 ± 4 | -48 ± 4